Calculated reaction energies (gas phase, electronic energies; reactants and products apart; closed-shell steps only; from a machine-learned potential, ±0.6 kcal/mol)

{"reactant": "C[C@@H](S[C@@H](N)C=O)[C@@H](F)P", "reactions_kcal_mol": [{"product": "CC(=S)C(F)P.N/C=C\\O", "reaction_energy": 25.9}, {"product": "C[C@@H](S)[C@@H](F)P.N=CC=O", "reaction_energy": 22.2}, {"product": "C[C@H](C=P)S[C@@H](N)C=O.F", "reaction_energy": 9.9, "type": "loss of hydrogen fluoride"}, {"product": "C[C@H]1S[C@@H](N)COP[C@@H]1F", "reaction_energy": -16.6}, {"product": "C[C@@H](S/C(N)=C\\O)[C@@H](F)P", "reaction_energy": 5.5, "type": "[1,3] hydrogen shift"}]}

* * *

{"reactant": "C#CCCl.C=CO", "reactions_kcal_mol": [{"product": "C=C(CCl)CC=O", "reaction_energy": -48.9, "type": "addition"}, {"product": "C=C=CCC=O.Cl", "reaction_energy": -18.0}, {"product": "CC(O)C=C=CCl", "reaction_energy": -25.6, "type": "addition"}]}

* * *

{"reactant": "CN(C=S)C1(N)CC1", "reactions_kcal_mol": [{"product": "C/N=C\\S.N=C1CC1", "reaction_energy": 42.6}, {"product": "CCC(=N)N(C)C=S", "reaction_energy": -15.5}, {"product": "CN(C=S)C1([NH3+])[CH-]C1", "reaction_energy": 68.0, "type": "[1,3] hydrogen shift"}]}

* * *

{"reactant": "CNOC(=C=C(C)N)CO", "reactions_kcal_mol": [{"product": "C/C(N)=C\\C(=O)CO.C=N", "reaction_energy": -53.0}, {"product": "CC(N)C#CCO.CN=O", "reaction_energy": 24.8}, {"product": "C=O.CNOC#CC(C)N", "reaction_energy": 36.5, "type": "loss of formaldehyde"}]}

* * *

{"reactant": "CS(=O)(=O)CCl.[SiH4]", "reactions_kcal_mol": [{"product": "C[SH](=O)(CCl)O[SiH3]", "reaction_energy": 19.1, "type": "addition"}, {"product": "CS(=O)CCl.O[SiH3]", "reaction_energy": -25.0}, {"product": "CS(=O)(=O)C([SiH3])Cl.[H][H]", "reaction_energy": 5.4}]}

* * *

{"reactant": "O=C1NNC=CO1", "reactions_kcal_mol": [{"product": "N=C=O.N=CC=O", "reaction_energy": -7.4, "type": "retro-[4+2] cycloaddition"}, {"product": "OC1=NNC=CO1", "reaction_energy": 9.9, "type": "[1,3] hydrogen shift"}, {"product": "O=C=NNCC=O", "reaction_energy": 10.4}, {"product": "OC12NN1C=CO2", "reaction_energy": 29.9}]}

* * *

{"reactant": "CC(C)(C)[SiH2][SiH](O)O", "reactions_kcal_mol": [{"product": "CC(C)(C)[SiH2][SiH]([O-])[OH2+]", "reaction_energy": 48.8, "type": "[1,3] hydrogen shift"}, {"product": "CC(C)(C)[SiH3].O=[SiH]O", "reaction_energy": 36.0}, {"product": "CC(C)(C)[Si@@H]1O[Si@H]1O.[H][H]", "reaction_energy": 25.1, "type": "loss of hydrogen"}, {"product": "CC(C)C.O[SiH]1O[SiH2]1", "reaction_energy": 20.3}, {"product": "CC(C)(C)[SiH](O)[SiH2]O", "reaction_energy": 5.7}, {"product": "CC1(C)C[Si](O)(O)[SiH2]1.[H][H]", "reaction_energy": 27.0, "type": "loss of hydrogen"}]}

* * *

{"reactant": "CC(Cl)C(=O)Br.F[C@@]1(Cl)C[C@H]1S", "reactions_kcal_mol": [{"product": "Br.C[C@H](Cl)C(=O)S[C@@H]1C[C@@]1(F)Cl", "reaction_energy": -7.0}, {"product": "C[C@H](Cl)[C@@](O)(Br)S[C@@H]1C[C@@]1(F)Cl", "reaction_energy": -9.0, "type": "addition"}]}